Calculated reactions (gas phase, no zero-point energy; relative to separate molecules; closed-shell steps only; machine-learned potential)

reactant: NCCC1CN1P
product: NCCCCN=P
barrier: 56.2 ± 2.1 kcal/mol

reactant: NCCC1CN1P
product: CC(CCN)N=P
barrier: 59.3 ± 2.1 kcal/mol

reactant: NCCC1CN1P
product: NC/C=C\CNP
barrier: 66.3 ± 0.5 kcal/mol

reactant: NCCC1CN1P
product: C=CC1CN1P.N
barrier: 72.2 ± 0.5 kcal/mol

* * *

reactant: C/[O+]=C1/CCC(O)O1
product: C/[O+]=C1/C=CC(O)O1.[H][H]
barrier: 93.2 ± 0.3 kcal/mol

* * *

reactant: CN1OC1ON
product: CNC(=O)ON
barrier: 45.9 ± 2.1 kcal/mol

reactant: CN1OC1ON
product: C=NC(O)ON
barrier: 50.9 ± 0.4 kcal/mol

* * *

reactant: N[C@@]12C[C@@]1(P)C2
product: N=C1CC(=P)C1.[H][H]
barrier: 37.7 ± 0.4 kcal/mol

reactant: N[C@@]12C[C@@]1(P)C2
product: C=C(N)C(=C)P
barrier: 38.7 ± 0.4 kcal/mol

reactant: N[C@@]12C[C@@]1(P)C2
product: N=C1CC(P)C1
barrier: 77.2 ± 0.4 kcal/mol

reactant: N[C@@]12C[C@@]1(P)C2
product: CC1(P)CC1=N
barrier: 86.1 ± 0.4 kcal/mol

* * *

reactant: C=COC(C)(C)C(=C)C
product: CC(C)=C(C)CCC=O
barrier: 28.8 ± 0.4 kcal/mol

reactant: C=COC(C)(C)C(=C)C
product: C=C=O.CC(C)=C(C)C
barrier: 47.6 ± 0.4 kcal/mol

reactant: C=COC(C)(C)C(=C)C
product: C=C(C)C(=C)C.C=CO
barrier: 61.6 ± 0.4 kcal/mol

reactant: C=COC(C)(C)C(=C)C
product: C=C=O.CC1CC1(C)C
barrier: 80.3 ± 0.4 kcal/mol

* * *

reactant: C#CCC(=O)O/C(C)=[O+]\[BH2-]C
product: C#CCC=O.CBOC(C)=O
barrier: 3.1 ± 0.8 kcal/mol

reactant: C#CCC(=O)O/C(C)=[O+]\[BH2-]C
product: BOC(C)(C)OC(=O)CC#C
barrier: 28.2 ± 0.8 kcal/mol

* * *

reactant: COCC=C(C)C
product: C=CC(C)C.C=O
barrier: 49.4 ± 0.3 kcal/mol

* * *

reactant: COC(N)C(C)=O
product: C/C(O)=C/N.C=O
barrier: 54.6 ± 0.5 kcal/mol

reactant: COC(N)C(C)=O
product: CC(=O)C=N.CO
barrier: 58.1 ± 0.5 kcal/mol

reactant: COC(N)C(C)=O
product: C=C(O)C(N)OC
barrier: 71.3 ± 0.5 kcal/mol

reactant: COC(N)C(C)=O
product: CO/C(N)=C(\C)O
barrier: 76.3 ± 0.5 kcal/mol

* * *

reactant: CC1=CN(Br)N1C.CS/C(S)=C/Cl
product: CSC(=S)[C@H](Cl)[C@H]1[C@H](C)N(C)N1Br
barrier: 22.9 ± 0.9 kcal/mol

reactant: CC1=CN(Br)N1C.CS/C(S)=C/Cl
product: C=C1[C@H]([C@H](Cl)[C@@H](S)SC)N(Br)N1C
barrier: 33.6 ± 0.9 kcal/mol

* * *

reactant: C=CC(O)C=C.COC[SiH3]
product: COC[SiH2][C@H]1CCC[C@H]1O
barrier: 62.3 ± 2.1 kcal/mol

reactant: C=CC(O)C=C.COC[SiH3]
product: C=CC(O)CC[SiH2]COC
barrier: 74.4 ± 0.7 kcal/mol

reactant: C=CC(O)C=C.COC[SiH3]
product: C=C[C@H](O)[C@@H](C)[C@H]([SiH3])OC
barrier: 86.1 ± 0.7 kcal/mol

* * *

reactant: CSCCN=O.S[C@]1(Br)C[C@@H]1Cl
product: CCSC.O=NS[C@]1(Br)C[C@@H]1Cl
barrier: 45.0 ± 0.9 kcal/mol

* * *

reactant: CC#COC(=S)/C(C)=C\C
product: CC(=C=O)C(C)C(C)=C=S
barrier: 29.4 ± 0.7 kcal/mol

reactant: CC#COC(=S)/C(C)=C\C
product: CC#COC1=C(C)C(C)S1
barrier: 38.3 ± 0.7 kcal/mol

reactant: CC#COC(=S)/C(C)=C\C
product: C=C=C(S)O[C]/C(C)=C\C
barrier: 82.8 ± 0.9 kcal/mol